[1,4] hydrogen shift: 12 computed examples (electronic energies, gas phase; closed-shell steps only)

reaction energy in kcal/mol
C=C=C1CCN1O | C=CC1=[N+]([O-])CC1 | -25.5 ± 0.5
O=C(O)C1CCN=N1 | O=C([O-])C1CCN=[NH+]1 | +27.8 ± 0.6
COCNC(F)=C=O | CO/C=[NH+]\C(F)=C\[O-] | +12.4 ± 0.6
COC(=C=S)C(N)O | C=[O+]/C(=C/[S-])C(N)O | +20.5 ± 2.1
C=CC(=C)[O-] | [CH-]=CC(C)=O | +23.9 ± 0.2
C=C=C1N(CC)C1(Cl)CC | C=C[C-]1/[N+](=C/C)C1(Cl)CC | +10.7 ± 0.7
CC(C)(C)C=C=N[SiH2]F | CC(C)(C)CC#[N+][SiH-]F | +22.5 ± 0.6
S=c1cnc(=S)[nH][nH]1 | [S-]c1cnc(S)[nH+]n1 | +5.2 ± 0.6
CCC(=O)C1=CCC=N1 | C/C=C(/[O-])C1=CCC=[NH+]1 | +57.5 ± 0.6
C=C=C1CCOCC1=S | C=CC1=C([S-])C=[O+]CC1 | +2.0 ± 2.1
C=C(N)C(=C)SCC | C=C(N)[C-](C)/[S+]=C/C | +29.8 ± 0.6
OC1CCN=N1 | [O-]C1CC[NH+]=N1 | +36.5 ± 0.4